Calculated barriers for different R in [R]CBr with hydrogen cyanide (addition) (gas phase, no zero-point energy; relative to separate molecules; closed-shell steps only; lowest routes found)

R = chloro: C#N.ClCBr → N=CC(Cl)Br

R,barrier / kJ/mol,reaction energy / kJ/mol
H,339 ± 8,-33 ± 1
methylthio,366 ± 2,-37 ± 2
chloro,378 ± 2,-37 ± 1
difluoromethyl,381 ± 2,-31 ± 2
acetoxy,389 ± 3,-36 ± 2
methoxy,390 ± 2,-40 ± 2
2-hydroxyethyl,395 ± 2,-40 ± 2
oxiranyl,395 ± 2,-30 ± 2